Calculated reaction energies (electronic energies, gas phase; products apart; closed-shell steps only; from a machine-learned potential, ±0.6 kcal/mol)

reactant: C=C(C)CC(=O)C#N
product: C=C(C)CN=C=C=O
reaction energy: 46.9 kcal/mol

reactant: C=C(C)CC(=O)C#N
product: C=C(C)/C=C(/O)C#N
reaction energy: 3.2 kcal/mol

reactant: C=C(C)CC(=O)C#N
product: C=C1CC(=N)C(=O)C1
reaction energy: -4.9 kcal/mol

reactant: C=C(C)CC(=O)C#N
product: CC1=CC(C#N)OC1
reaction energy: 0.3 kcal/mol

reactant: C=C(C)CC(=O)C#N
product: CC1=CC(=O)C(=N)C1
reaction energy: -15.0 kcal/mol


reactant: NO[C@H](O)[C@H]1NC1(N)N
product: NC1(N)NC1C=O.NO
reaction energy: 12.6 kcal/mol

reactant: NO[C@H](O)[C@H]1NC1(N)N
product: N.NO[C@H](O)[C@H]1N=C1N
reaction energy: 15.1 kcal/mol

reactant: NO[C@H](O)[C@H]1NC1(N)N
product: NO/C=C1/NC1(N)N.O
reaction energy: 29.8 kcal/mol